Computed reactions, easiest found (gas phase, electronic energies; reactants and products apart; ±0.8 kcal/mol)

**CC(N)(O)O.N=C(O)C(=O)Cl**
- CC(N)(O)OC(=O)C(=N)O.Cl: activation energy 26.7 kcal/mol; ΔE = -11.0 kcal/mol
- C[C@@](N)(O)O[C@@](O)(Cl)C(=N)O: activation energy 42.4 kcal/mol; ΔE = -7.1 kcal/mol